Easiest reactions found, calculated (electronic energies, gas phase; reactants and products apart; closed-shell steps only)

product, barrier, reaction energy (kcal/mol)

C=CO.CN(C)C1C=CCC1
CN(C)[C@@H]1CC[C@H](CC=O)C1	26.4 ± 0.8	-31.3 ± 0.8  (addition)
C[C@@H](O)[C@H]1C=C(N(C)C)CC1	39.0 ± 0.8	-32.5 ± 0.8  (addition)
CN(C)[C@@H]1CC[C@@H]2C[C@H](O)[C@@H]21	45.3 ± 2.1	-23.9 ± 0.8  ([2+2] cycloaddition)

CC(=O)OC[C]O
CC(=O)O/C=C\O	22.8 ± 0.3	-43.8 ± 0.3  ([1,2] hydrogen shift)
C=C=O.O[C]CO	73.5 ± 0.3	37.8 ± 0.3  (loss of ketene)
C=C(O)OC[C]O	75.0 ± 0.3	26.2 ± 0.3  ([1,3] hydrogen shift)

O=[N+]([O-])c1ccc(C[C]O)cc1
Cc1ccc([N+](=O)[O-])cc1.[C-]#[O+]	57.8 ± 0.8	-52.5 ± 0.8  (loss of carbon monoxide)
O=NOc1ccc(C[C]O)cc1	66.8 ± 0.8	3.4 ± 0.8  ([1,2] shift of a group)
O=[N+]1OC2C=C(C[C]O)C=C[C-]21	67.3 ± 0.8	57.7 ± 0.9  (ring closure (ring of 4))